Calculated reactions, lowest barriers found (electronic energies, gas phase; products apart; closed-shell steps only; machine-learned potential, ±0.5 kcal/mol)

N[C@@H]1CNC[C@H]1N

| product | reaction energy (kcal/mol) | barrier (kcal/mol) | kind |
|---|---|---|---|
| N[C-]1C[NH2+]CC1N | 66.7 | 73.0 | hydrogen shift |
| N.NC1=CCNC1 | 9.8 | 76.1 | loss of ammonia |
| N[C@@H]1CN[CH-][C@H]1[NH3+] | 85.2 | 89.5 | [1,3] hydrogen shift |
| CNCC(N)C=N | 9.5 | 96.2 |  |
| N=CCNCCN | 12.4 | 99.0 |  |